Lowest calculated barriers found (gas phase, electronic energies; products apart; closed-shell steps only)

CCC1(F)C=CC1

| product | barrier (kJ/mol) | reaction energy (kJ/mol) | kind |
|---|---|---|---|
| C=C/C=C(/F)CC | 142 ± 2 | -40 ± 2 | ring opening |
| C/C=C1\C=CC1.F | 249 ± 2 | +61 ± 2 | loss of hydrogen fluoride |
| CCC1=CC=C1.F | 304 ± 2 | +207 ± 2 | loss of hydrogen fluoride |


CC(C)(N)C(C)(C)C(=N)C=N

| product | barrier (kJ/mol) | reaction energy (kJ/mol) | kind |
|---|---|---|---|
| CC(C)(N)C(C)(C)C(N)=C=N | 291 ± 3 | +56 ± 3 | [1,3] hydrogen shift |
| CC1(C)C(=N)[C@H](N)C[C@]1(C)N | 339 ± 9 | -63 ± 3 |  |
| CC(C)=N.CC(C)C(=N)C=N | 390 ± 3 | +48 ± 3 |  |
| C.CC(=N)C(C)(C)C(=N)C=N | 425 ± 3 | +44 ± 3 | loss of methane |


CC(N=N)/C(F)=N/OBr

| product | barrier (kJ/mol) | reaction energy (kJ/mol) | kind |
|---|---|---|---|
| C/C=C(\F)NOBr.N#N | 56 ± 3 | -180 ± 3 | loss of nitrogen |
| C/C=C(/F)NOBr.N#N | 60 ± 3 | -179 ± 3 | loss of nitrogen |


C[C@]12C[SiH2][C@H]1/C2=C/Cl

| product | barrier (kJ/mol) | reaction energy (kJ/mol) | kind |
|---|---|---|---|
| CC1C[SiH]=C/C1=C/Cl | 216 ± 9 | -55 ± 2 |  |
| CC1=C/C(=C/Cl)[SiH2]C1 | 217 ± 2 | -156 ± 2 |  |
| CC1=C[SiH2]C=C1CCl | 283 ± 2 | -143 ± 2 |  |


CC(C)[SiH2]C(C)(C)CO

| product | barrier (kJ/mol) | reaction energy (kJ/mol) | kind |
|---|---|---|---|
| C=C(C)C.CC(C)[SiH2]O | 177 ± 3 | -65 ± 3 |  |
| C=O.CC(C)[SiH2]C(C)C | 382 ± 3 | +80 ± 3 | loss of formaldehyde |
| C=C(C)CO.CC(C)[SiH3] | 388 ± 3 | +117 ± 3 |  |
| CC(C)[Si@H](C)[C@@H](C)CO | 413 ± 9 | -41 ± 3 |  |


CCCC#CC=C=NCO

| product | barrier (kJ/mol) | reaction energy (kJ/mol) | kind |
|---|---|---|---|
| C=O.CCCC#CCC#N | 117 ± 3 | -18 ± 3 | loss of formaldehyde |
| C=O.CCCC=C=CC#N | 159 ± 3 | -22 ± 3 | loss of formaldehyde |
| C=O.CCCC#CC=C=N | 231 ± 3 | +74 ± 3 | loss of formaldehyde |
| CCC=C=C=C[C]NCO | 257 ± 3 | +133 ± 3 | [1,6] hydrogen shift |